Ring closure (ring of 5), calculated barrier (gas phase, no zero-point energy; ±0.6 kcal/mol)

barrier in kcal/mol
CC1=C=C(C)C(N)CC1=O → CC1=[C-][C@]2(C)[NH2+][C@H]1CC2=O: 29.4
C#CCCN[O-] → [CH-]=C1CCNO1: 9.8
C=C(C)CN[O-] → C[C-]1CNOC1: 17.6
C#CCN[O-] → [C-]1=CONC1: 10.5
[O-]NCOc1ccccc1 → C1=CC2(C=C[CH-]1)OCNO2: 8.0
[O-]NCCc1ccccc1 → [O-][NH+]1CCC2=C[CH-]C=CC21: 23.1